Addition, calculated (gas phase, no zero-point energy; relative to separate molecules; closed-shell steps only; from a machine-learned potential)

reaction energy in kJ/mol
C=C(CC)PC.C=CP(F)C=O → CC/C(CCCP(F)C=O)=P/C: -114 ± 4
C=CC1=CNC1.ClCN1C=CS1 → C/C=C1/CN[C@@H]1[C@H](Cl)N1C=CS1: -105 ± 4
CO/C=C(\C)O.ONC1=CCN1 → COC[C@@](C)(O)[C@H]1CN=C1NO: -177 ± 4
C/C=C\SNC.C[SiH2]C#CF → CCC(SNC)C(F)=C=[SiH]C: -89 ± 3
CNOC#CS.N/C=C/OCBr → CNOC(=C=S)C(CN)OCBr: -179 ± 4
C=CC(O)=C=N.CC(O)(Br)C=N → C=C[C@@](O)(C#N)[C@H](N)[C@@](C)(O)Br: -188 ± 4
CC(Cl)CCP.FC1SC1=C=S → F[C@@H]1[S+]=C1[C@@H]([S-])C[C@@H](Cl)CCP: 74 ± 9
CP1COC1=S.O=C/C(Cl)=C/C1=NOO1 → CP1C(=S)O[C@@H]1[C@H](C1=NOO1)/C(Cl)=C\O: -68 ± 4
BrC1CC=CC1.CCN=C=S → C/C=N/C(=S)[C@@H]1CC[C@H](Br)C1: -49 ± 3
C=C=C1OC1F.O=C1NN=C1F → C#C[C@@]1([C@@]2(O)NN=C2F)O[C@H]1F: -91 ± 4